Computed reactions, easiest found (gas phase, no zero-point energy; reactants and products apart; closed-shell steps only; from a machine-learned potential)

reaction, reaction energy, barrier (kcal/mol)
CC1N=C1C=O.O=C=C1OCP1>>C[C@H]1N[C@@]1(C=O)C(=O)C1=PCO1,-62.9 ± 0.8,13.3 ± 0.8
CC1N=C1C=O.O=C=C1OCP1>>C[C@H]1N=C1[C@@H](O)C(=O)C1=PCO1,-41.4 ± 0.9,17.1 ± 0.8
CC1N=C1C=O.O=C=C1OCP1>>C[C@H]1N2PCOC#CO[C@@]12C=O,-2.7 ± 0.8,40.4 ± 0.9
CC#CC(CC)(NN)OC>>CC#C/C(CC)=N/N.CO,+5.6 ± 0.7,55.9 ± 0.7
CC#CC(CC)(NN)OC>>C/C=C1/N(N)C1(CC)OC,+7.4 ± 0.7,85.3 ± 2.1
CC1(C)S[C@H]2CN1[C@@H]2N>>C=C(C)N1C[C@H](S)[C@H]1N,+0.2 ± 0.6,38.7 ± 0.6
CC1(C)S[C@H]2CN1[C@@H]2N>>CC(C)=NC[C@@H]1S[C@@H]1N,-10.4 ± 0.7,39.3 ± 0.6
CC1(C)S[C@H]2CN1[C@@H]2N>>CC1(C)S[C-]2CN1C2[NH3+],+69.2 ± 0.6,79.9 ± 0.6